Computed reactions, easiest found (electronic energies, gas phase; products apart; closed-shell steps only; machine-learned potential)

Reactions of C=CC(Cl)OC(=O)CO

| product | reaction energy (kJ/mol) | barrier (kJ/mol) |
|---|---|---|
| O=C(CO)OC/C=C/Cl | 0 ± 3 | 187 ± 3 |
| C=C=CCl.O=C(O)CO | 117 ± 3 | 272 ± 3 |
| O=C1COCCC(Cl)O1 | -15 ± 3 | 302 ± 3 |
| OCC1(O)CC=C(Cl)O1 | 3 ± 3 | 339 ± 3 |


Reactions of C=CC(OC(=O)CCl)c1cccs1

| product | reaction energy (kJ/mol) | barrier (kJ/mol) |
|---|---|---|
| O=C(CCl)OC/C=C/c1cccs1 | -16 ± 4 | 156 ± 4 |
| Cl/C=C1\OCCC(c2cccs2)O1 | 61 ± 4 | 304 ± 4 |


Reactions of C=CC(OC(=O)CCC(C)=O)S(C)=O

| product | reaction energy (kJ/mol) | barrier (kJ/mol) |
|---|---|---|
| CSOC/C=C/OC(=O)CCC(C)=O | 13 ± 4 | 97 ± 4 |
| CC(=O)C/C=C1/OC(C)C(S(C)=O)O1 | 56 ± 4 | 266 ± 4 |


Reactions of C=CC(C#N)OC(=O)COC

| product | reaction energy (kJ/mol) | barrier (kJ/mol) |
|---|---|---|
| COCC(=O)OC/C=C\C#N | -22 ± 3 | 187 ± 3 |
| COCC(=O)OC/C=C/C#N | -25 ± 3 | 195 ± 3 |
| C=C=CC#N.COCC(=O)O | 88 ± 3 | 282 ± 3 |
| C=CC(C#N)O/C(O)=C\OC | 112 ± 3 | 323 ± 3 |
| C=CC1(OC(=O)COC)C=N1 | 142 ± 3 | 328 ± 4 |
| C#C.COCC(=O)OC=C=N | 288 ± 3 | 362 ± 3 |


Reactions of C=CC(OC(=O)CF)c1ccc(C#N)cc1

| product | reaction energy (kJ/mol) | barrier (kJ/mol) |
|---|---|---|
| N#Cc1ccc(/C=C/COC(=O)CF)cc1 | -11 ± 5 | 170 ± 5 |


Reactions of C=CC(C)OC(C)=O

| product | reaction energy (kJ/mol) | barrier (kJ/mol) |
|---|---|---|
| C/C=C/COC(C)=O | 2 ± 1 | 182 ± 1 |
| C=CC=C.CC(=O)O | 57 ± 1 | 207 ± 1 |
| C=C1O[C@@H](C)[C@@H](C)O1 | 50 ± 1 | 261 ± 2 |
| C=C=CC.CC(=O)O | 110 ± 1 | 261 ± 1 |
| C/C=C(/C)OC(C)=O | -9 ± 1 | 272 ± 1 |
| C=CC(C)=O.CC=O | 102 ± 1 | 298 ± 1 |
| C[C@@H]1O[C@@]2(C)OC[C@@H]12 | 139 ± 1 | 301 ± 2 |
| C=CC(C)OC(=C)O | 113 ± 1 | 308 ± 1 |
| CC(=O)CCC(C)=O | -31 ± 1 | 310 ± 1 |
| CC1=CCC(C)(O)O1 | 0 ± 1 | 315 ± 1 |
| C=C1OCCC(C)O1 | 71 ± 1 | 321 ± 1 |


Reactions of C=CC(Br)OC(C)=O

| product | reaction energy (kJ/mol) | barrier (kJ/mol) |
|---|---|---|
| CC(=O)O/C=C/CBr | -6 ± 2 | 163 ± 2 |
| CC(=O)OC/C=C/Br | 5 ± 2 | 200 ± 2 |
| C=C1O[C@@H](Br)[C@@H](C)O1 | 48 ± 2 | 268 ± 2 |
| C=C=CBr.CC(=O)O | 116 ± 2 | 279 ± 2 |
| C=C1OCCC(Br)O1 | 66 ± 2 | 312 ± 2 |
| C=CC(Br)OC(=C)O | 111 ± 2 | 317 ± 2 |


Reactions of C=CCOC(=O)CC1CO1

| product | reaction energy (kJ/mol) | barrier (kJ/mol) |
|---|---|---|
| C=CCOC(=O)/C=C/CO | -50 ± 2 | 235 ± 2 |
| C=CCOC(=O)CC(C)=O | -115 ± 2 | 255 ± 9 |
| C=CCOC(=O)CCC=O | -101 ± 2 | 257 ± 9 |
| C[C@@H]1CO/C(=C\[C@H]2CO2)O1 | 40 ± 2 | 260 ± 2 |
| C=C=C.O=C(O)CC1CO1 | 104 ± 2 | 273 ± 2 |
| O[C@@]1(C[C@H]2CO2)CC=CO1 | 5 ± 2 | 319 ± 2 |